Isomers, calculated energies in kJ/mol (electronic energies, gas phase; best shapes found; from a machine-learned potential, ±1.4 kJ/mol)

| isomer | energy |
|---|---|
| C=CC(=C)/C(Cl)=N/[SiH3] | 0 |
| [SiH3]/N=C(\Cl)C1=CCC1 | 20 |
| [SiH3]N/C(Cl)=C1\C=CC1 | 59 |

| isomer | energy |
|---|---|
| COC1=CC=CC1C | 0 |
| COC1=C(C)C=CC1 | 6 |
| COC1(C)C=CC=C1 | 27 |
| COC1C=CC=C1C | 28 |
| COC1C=CC(C)=C1 | 30 |